Calculated reactions, lowest barriers found (gas phase, no zero-point energy; relative to separate molecules; products apart, ions in contact; closed-shell steps only; from a machine-learned potential)

From C=NCC(=O)S

| product | barrier (kJ/mol) | reaction energy (kJ/mol) | kind |
|---|---|---|---|
| C=NCC(O)=S | 136 ± 2 | +14 ± 2 | [1,3] hydrogen shift |
| C=NC.O=C=S | 182 ± 2 | -29 ± 2 |  |
| C#N.C=C(O)S | 236 ± 2 | +75 ± 2 | loss of hydrogen cyanide |
| SC12CN1CO2 | 239 ± 2 | +176 ± 2 |  |
| SC1C=NCO1 | 259 ± 2 | +9 ± 2 |  |

From N[C@@H]1OC(=C(Cl)Cl)[C@@H]1O

| product | barrier (kJ/mol) | reaction energy (kJ/mol) | kind |
|---|---|---|---|
| N=CC(O)C(O)=C(Cl)Cl | 119 ± 3 | -48 ± 3 |  |
| N=CO/C(=C/O)C(Cl)Cl | 214 ± 3 | -23 ± 3 |  |
| N/C=C(\O)C(=O)C(Cl)Cl | 222 ± 3 | -115 ± 3 |  |
| N=COC([CH-][OH2+])=C(Cl)Cl | 324 ± 3 | +296 ± 3 |  |

From N=CC/N=N\C(O)Cl

| product | barrier (kJ/mol) | reaction energy (kJ/mol) | kind |
|---|---|---|---|
| Cl.N=C/C=N/N=C/O | 146 ± 2 | -49 ± 2 | loss of hydrogen chloride |
| Cl.N=CC/N=N\C=O | 156 ± 2 | +40 ± 2 | loss of hydrogen chloride |
| N=CCN=N.O=CCl | 159 ± 2 | +17 ± 2 |  |
| C#N.C=NNC(O)Cl | 169 ± 2 | -8 ± 2 | loss of hydrogen cyanide |
| N=C/C=N/N=C/Cl.O | 232 ± 2 | -12 ± 2 | loss of water |

From CC1=C=NC2=C(OCC2)O1

| product | barrier (kJ/mol) | reaction energy (kJ/mol) | kind |
|---|---|---|---|
| CC#C/N=C1/CCOC1=O | 27 ± 3 | -155 ± 3 | ring opening |

From NC1=CC(=S)N2OCCC12Br

| product | barrier (kJ/mol) | reaction energy (kJ/mol) | kind |
|---|---|---|---|
| N/C1=C(\Br)CCO/N=C2\SC21 | 260 ± 9 | +205 ± 4 |  |
| NC1(Br)CC(=S)N=C1CC=O | 273 ± 9 | -112 ± 3 |  |
| NC1=C=C(S)N2OCCC12Br | 289 ± 3 | +224 ± 3 | [1,3] hydrogen shift |
| [Br-].[NH2+]=C1C=C(S)N2OCC=C12 | 332 ± 3 | +86 ± 3 | loss of bromide |
| N=C1C=C(S)N2OCCC12Br | 388 ± 3 | +54 ± 3 | [1,5] hydrogen shift |

From C=C1NS1.Fc1no[nH]on1F

| product | barrier (kJ/mol) | reaction energy (kJ/mol) | kind |
|---|---|---|---|
| FN1ONONC1(F)CC1=NS1 | 139 ± 4 | -90 ± 4 | addition |
| FN1ONON2[S+]3N[C-]3CC12F | 145 ± 4 | +116 ± 4 | [3+2] cycloaddition |